Loss of carbon monoxide, calculated (electronic energies, gas phase; products apart; closed-shell steps only; machine-learned potential, ±0.5 kcal/mol)

(barrier, reaction energy; kcal/mol)
C[SiH2]C(C)CC(O)=C=O → C[SiH2]C(C)CC=O.[C-]#[O+]: 62, -18
O=COCCBr → OCCBr.[C-]#[O+]: 70, +11
CC#CCCOC=O → CC#CCCO.[C-]#[O+]: 71, +11
O=COCCC1CCC1 → OCCC1CCC1.[C-]#[O+]: 72, +13
O=COCCCC(=O)O → O=C(O)CCCO.[C-]#[O+]: 72, +12
C=CCCOC=O → C=CCCO.[C-]#[O+]: 72, +12
O=COCC[SiH3] → OCC[SiH3].[C-]#[O+]: 72, +13
CSCCOC=O → CSCCO.[C-]#[O+]: 72, +11
COCCCOC=O → COCCCO.[C-]#[O+]: 73, +13
O=COCCO → OCCO.[C-]#[O+]: 73, +12
COC(=O)C(CC=O)OC(C)=O → COC(=O)C(C)OC(C)=O.[C-]#[O+]: 107, -3
COC(=O)CC(OC(C)=O)B(O)O → COC(=O)CC(OC)B(O)O.[C-]#[O+]: 110, +31
CSCC(OC(C)=O)C(C)(C)C → COC(CSC)C(C)(C)C.[C-]#[O+]: 115, +32